Calculated reaction path (electronic energies, gas phase; ±3 kJ/mol)

C=C(OC)C(C)(N)CN=O → C=C(OC)C(C)=N.C=NO

22
reactant, positions in Å
C 1.9 0.6 -0.3
C 0.8 -0.1 0.1
O 0.7 -0.9 1.2
C 1.9 -1.1 1.9
C -0.5 0.0 -0.5
C -0.5 0.8 -1.8
N -1.0 -1.3 -0.8
C -1.5 0.8 0.5
N -2.8 0.9 -0.1
O -3.6 0.1 0.4
H 1.9 1.2 -1.1
H 2.9 0.5 0.3
H 1.7 -1.8 2.7
H 2.7 -1.5 1.3
H 2.3 -0.2 2.4
H 0.2 0.3 -2.5
H -0.2 1.8 -1.7
H -1.5 0.8 -2.3
H -1.9 -1.3 -1.2
H -1.0 -1.9 0.1
H -1.1 1.8 0.7
H -1.5 0.2 1.4

22
transition state, 100 kJ/mol above the reactant
C 1.9 0.5 -0.3
C 0.9 -0.2 0.0
O 0.8 -1.1 1.1
C 1.9 -1.2 1.9
C -0.4 -0.2 -0.7
C -0.5 0.6 -2.0
N -1.2 -1.2 -0.6
C -1.6 1.2 0.8
N -2.6 1.1 -0.0
O -3.2 -0.0 0.1
H 1.9 1.2 -1.1
H 2.8 0.5 0.3
H 1.7 -1.9 2.7
H 2.8 -1.5 1.3
H 2.1 -0.2 2.4
H 0.1 0.2 -2.8
H -0.2 1.7 -1.8
H -1.5 0.7 -2.3
H -2.2 -1.0 -0.7
H -1.0 -1.8 0.2
H -1.0 2.1 0.8
H -1.4 0.5 1.6

22
product, -16 kJ/mol relative to the reactant
C 2.5 -0.1 -0.6
C 1.4 -0.6 0.0
O 1.4 -1.4 1.1
C 2.6 -1.9 1.5
C 0.0 -0.1 -0.4
C -0.1 0.8 -1.5
N -1.0 -0.6 0.2
C -3.4 1.9 0.7
N -4.0 1.5 -0.4
O -3.5 0.3 -0.9
H 2.4 0.6 -1.4
H 3.5 -0.4 -0.3
H 2.4 -2.6 2.4
H 3.1 -2.4 0.7
H 3.2 -1.1 1.9
H 0.3 0.4 -2.4
H 0.4 1.8 -1.3
H -1.2 1.0 -1.7
H -2.8 -0.0 -0.4
H -0.7 -1.2 1.0
H -3.8 2.8 1.1
H -2.7 1.3 1.2

Changing bonds at start, saddle and product (Å; atoms numbered as listed): C5–C8 1.56, 2.40, 4.12; N7–H19 1.01, 1.06, 1.91; O10–H19 2.67, 1.60, 0.98